Calculated relative energies of isomers, kJ/mol (electronic energies, gas phase; best shapes found; machine-learned potential, ±2 kJ/mol)

COCCONC=O  0
CO/C=N/OCCO  10
COC1NOCCO1  10
CO/C=N\OCCO  17
C=CONC(O)OC  32

---

CC(=O)C(Cl)CCC#N  0
N#CCC/C(Cl)=C/CO  72
N#C[C@@H]1C[C@H](Cl)[C@H]1CO  74
N#CCC[C@H](Cl)[C@H]1CO1  112
N=C=CC[C@H](Cl)[C@H]1CO1  226

---

N#CCc1ccncc1  0
C1=NCc2ccncc21  7
[C-]#[N+]Cc1ccncc1  97
C=C1C=CN(C#N)C=C1  125
C=C1C=CN=CC1C#N  132
c1cc(C2=NC2)ccn1  159

---

FC(F)(F)CCCl  0
FC(F)C(F)CCl  66
FCC(F)(F)CCl  66

---

C=P(O)(F)C(C)=N  0
CC(=N)P(O)CF  52
C=C(N)P(O)CF  71

---

C=C1CSC(P)S1  0
C=C(C)SC(P)=S  32
CC(=S)CSC=P  48
C=C(CP)SC=S  51
C=C(S)CSC=P  64
C=C(CS)SC=P  71
CPC1S[C]CS1  133

---

CCC1COC=C1N=N  0
CC/C(C)=C(/C=O)N=N  8
CC[C@H]1C[C@]1(C=O)N=N  27

---

OCCC(F)Cl  0
OC(CF)CCl  1
OCC(F)CCl  3
OCC(Cl)CF  4

---

CN1CNC(O)C1  0
CN(CN)CC=O  30
C=NC(O)CNC  40
CN1[CH-]C(O)[NH2+]C1  288

---

COC(CCl)CC(C)=O  0
COCC(Cl)CC(C)=O  4
C=C(O)CC(Cl)COC  50
CO[C@H]1[C@H](Cl)C[C@@]1(C)O  51
COCC(Cl)/C=C(\C)O  54